Computed reactions and their energies (gas phase, electronic energies; products apart; closed-shell steps only; ±0.6 kcal/mol)

Reactant: F[C@@]1([C@H]2CCC=N2)CO1
Product: O=C(F)CC1CCC=N1
Reaction energy: -36.6 kcal/mol

Reactant: F[C@@]1([C@H]2CCC=N2)CO1
Product: O=C(CF)C1CCC=N1
Reaction energy: -16.6 kcal/mol

Reactant: F[C@@]1([C@H]2CCC=N2)CO1
Product: OC/C(F)=C1/CCC=N1
Reaction energy: -10.4 kcal/mol

Reactant: F[C@@]1([C@H]2CCC=N2)CO1
Product: C1=N/C(=C2/CO2)CC1.F
Reaction energy: 26.1 kcal/mol

Reactant: F[C@@]1([C@H]2CCC=N2)CO1
Product: [C-]#[N+][C@H](CC)[C@]1(F)CO1
Reaction energy: 17.9 kcal/mol

---

Reactant: C/C(F)=C1/NS1
Product: CC1(F)SC1=N
Reaction energy: -25.3 kcal/mol

Reactant: C/C(F)=C1/NS1
Product: CC(F)=C=[NH+][S-]
Reaction energy: 13.8 kcal/mol

Reactant: C/C(F)=C1/NS1
Product: C/C(F)=C1N=[SH]/1
Reaction energy: 30.9 kcal/mol

Reactant: C/C(F)=C1/NS1
Product: CC(F)=C=NS
Reaction energy: -2.1 kcal/mol

Reactant: C/C(F)=C1/NS1
Product: C=C=C1NS1.F
Reaction energy: 26.6 kcal/mol

---

Reactant: C[C@@H]1SSN1[C@H](CN)N(C)S
Product: C/C=[N+](\S[S-])C(CN)N(C)S
Reaction energy: -4.1 kcal/mol

Reactant: C[C@@H]1SSN1[C@H](CN)N(C)S
Product: CN(S)C(CN)/[NH+]=C/CS[S-]
Reaction energy: -12.2 kcal/mol